[1,3] hydrogen shift: 25 computed examples (gas phase, no zero-point energy; closed-shell steps only; from a machine-learned potential)

(barrier, reaction energy; kJ/mol)
- COC(=O)OC(C)([SiH3])C(N)=O → COC(=O)OC(C)([SiH3])C(=N)O: 208 ± 3, 55 ± 3
- N/C=N/C(Cl)=C(/S)CF → N=CN/C(Cl)=C(/S)CF: 214 ± 3, 36 ± 3
- C=C(O)/C(N)=C/B(C)N → CB(N)/C=C(\N)C(C)=O: 233 ± 3, -57 ± 3
- N=C(S)C(CO)CCBr → NC(=S)C(CO)CCBr: 113 ± 3, -62 ± 3
- CC1OCC(=O)N1Br → CC1OC=C(O)N1Br: 348 ± 2, 88 ± 2
- C=C(OC[C@H](C)N)[C@H](C)OC → C=C(O[CH-][C@H](C)[NH3+])[C@H](C)OC: 301 ± 3, 286 ± 3
- CCS/C(C)=C/NS → CCSC(C)/C=N/S: 262 ± 2, -17 ± 2
- O=c1nno[nH]1 → Oc1nnon1: 227 ± 2, -38 ± 2
- CC=C=C(N)C(Cl)NC → C/C=C\C(=N)C(Cl)NC: 241 ± 3, -45 ± 3
- COC(=O)[SiH2]N → CO/C(O)=[SiH]\N: 265 ± 2, 204 ± 2
- CC1N=C(N)CNO1 → CC1NC(=N)CNO1: 204 ± 2, 19 ± 2
- COC#CC(C)/C=C(/N)P → COC#CC(C)CC(N)=P: 265 ± 3, -37 ± 3
- C=C(N)C1=CCC=C1 → CC(=N)C1=CCC=C1: 267 ± 2, -14 ± 2
- COC(CC(=N)O)N=N → COC(CC(N)=O)N=N: 142 ± 3, -54 ± 3
- C=C1CC(S)=C1O → CC1=CC(S)=C1O: 357 ± 2, 150 ± 2
- OCC(=S)C1CC1 → O/C=C(/S)C1CC1: 241 ± 2, 3 ± 2
- CNC(C)=C=C=NC#N → C/N=C(\C)C=C=NC#N: 190 ± 3, -5 ± 3
- C=C(O)CC(C)(C)N → CC(=O)CC(C)(C)N: 255 ± 2, -32 ± 2
- COC(C)(F)C(F)=C=C(C)N → C=C([NH3+])/[C-]=C(/F)C(C)(F)OC: 320 ± 3, 205 ± 3
- CC[C@H]1CC[C@@H](C)/C1=C\O → CC[C@H]1CC[C@@H](C)[C@H]1C=O: 281 ± 2, -22 ± 2
- CCN(N)CC(=O)C(C)=N → CCN(N)/C=C(/O)C(C)=N: 287 ± 3, 20 ± 3
- CCOC1=C(C)CNCP1 → CC[OH+]C1=C(C)CNC[P-]1: 273 ± 3, 244 ± 3
- C[C@H]1C=NN[C@H](N=S)S1 → C[C@H]1C=[N+]=N[C@H](N[S-])S1: 185 ± 9, 66 ± 9
- C=C(N)C=C=C(C)N → C=C(N)/C=C\C(=C)N: 256 ± 2, -42 ± 2
- C/N=C(\Cl)C(C)N → CN/C(Cl)=C(\C)N: 300 ± 2, 33 ± 2